Computed activation energies (gas phase, electronic energies; from a machine-learned potential, ±3 kJ/mol)

reaction, barrier (kJ/mol)
CCC(Br)(CC)C(C)(C)Br >> Br.C=C(C)C(Br)(CC)CC  172
CCC(Br)(CC)C(C)(C)Br >> C=C(C)Br.CCC(Br)CC  471